Calculated reactions, lowest barriers found (electronic energies, gas phase; products in contact; from a machine-learned potential, ±0.02 eV)

Reactant: CO[C@H]1[C@@H](N)N1O
Product: CO/C=N/C(N)O
Reaction energy: -2.54 eV
Barrier: 1.50 eV

Reactant: CO[C@H]1[C@@H](N)N1O
Product: CO/C(=C\N)NO
Reaction energy: -0.34 eV
Barrier: 2.52 eV

Reactant: CO[C@H]1[C@@H](N)N1O
Product: CN(O)C(N)C=O
Reaction energy: -0.99 eV
Barrier: 3.05 eV


Reactant: NC#CC1NCCO1
Product: N=C=C=CNCCO
Reaction energy: -0.01 eV
Barrier: 2.00 eV

Reactant: NC#CC1NCCO1
Product: NC1=C=CNCCO1
Reaction energy: -0.14 eV
Barrier: 2.19 eV

Reactant: NC#CC1NCCO1
Product: NC=C=CNCC=O
Reaction energy: -0.29 eV
Barrier: 2.26 eV

Reactant: NC#CC1NCCO1
Product: NC#C/C=N/CCO
Reaction energy: 0.03 eV
Barrier: 2.28 eV

Reactant: NC#CC1NCCO1
Product: NC#C/C=N\CCO
Reaction energy: -0.01 eV
Barrier: 2.31 eV

Reactant: NC#CC1NCCO1
Product: N=C=CC1NCCO1
Reaction energy: -0.60 eV
Barrier: 3.20 eV


Reactant: O=C(CCCl)O[O-]
Product: C=CC(=O)OO.[Cl-]
Reaction energy: -0.95 eV
Barrier: 0.84 eV

Reactant: O=C(CCCl)O[O-]
Product: O=C1CCOO1.[Cl-]
Reaction energy: -1.13 eV
Barrier: 1.61 eV

Reactant: O=C(CCCl)O[O-]
Product: C=CC(=O)O[O-].Cl
Reaction energy: 0.91 eV
Barrier: 2.54 eV